Calculated relative energies of isomers, kcal/mol (gas phase, electronic energies; best shapes found)

CCC(=C=O)C/C(F)=C/S < CCC(=C=O)C/C(F)=C\S < C=C(F)C1O/C(=C/CC)S1 < C=C(F)C(S)OC#CCC < C=C(F)/C=[O+]\[C-]=C(/S)CC
0.0, 1.2 ± 0.7, 13.8 ± 0.7, 41.5 ± 0.7, 70.0 ± 0.7

CC1=CC(Br)NC=C1 < CC1=CC(Br)=NCC1 < CC1=CCNC(Br)=C1 < C=C/C(C)=C\C(=N)Br < CC1=C[C@H](Br)N2C[C@@H]12
0.0, 7.6 ± 0.6, 13.3 ± 0.6, 21.0 ± 0.6, 29.2 ± 0.6

C=NC(=S)CCC < SCN=C1CCC1 < C=NC1(S)CCC1 < CN1SC12CCC2 < C=[NH+]C1([S-])CCC1
0.0, 10.4 ± 0.5, 12.7 ± 0.5, 25.8 ± 0.5, 36.5 ± 0.5

C=CC=C1CCC1 < C=CC(=C)C1CC1 < CC/C=C1/C=CC1 < C=CCC1=CCC1 < C1=C(C2CC2)CC1 < CCC=C=C1CC1
0.0, 1.6 ± 0.3, 4.5 ± 0.3, 6.0 ± 0.3, 10.2 ± 0.3, 24.8 ± 0.3

C=C(/C=C/C(F)(F)F)OC(C)=O < CC(=O)OC1=CC(C(F)(F)F)C1 < C=C(O)OC1=CC(C(F)(F)F)C1
0.0, 4.1 ± 0.8, 30.8 ± 0.8

C/C(ON)=C(/CN)CP < C=C(CN)C(C)(P)ON < C[C@H](ON)[C@@]1(CP)CN1
0.0, 3.5 ± 0.6, 9.8 ± 0.7

C=C(/C=C/CC)N(C)C < C=C(/C=C\CC)N(C)C < CCC1C=C(N(C)C)C1
0.0, 1.2 ± 0.6, 5.3 ± 0.6

C/C=C/C(C)=N/N(C)C < CC=C=C(C)NN(C)C < CC#C[C-](C)N[NH+](C)C
0.0, 23.9 ± 0.6, 84.2 ± 0.6

CC/C=C1/C=C(CO)C1 < CC/C=C1\C=C(CO)C1 < C=C(/C=C\CO)C1CC1 < OCC1C=C(C2CC2)C1 < C1CC1[C@H]1C[C@@H]2CO[C@@H]21
0.0, 0.1 ± 0.4, 2.0 ± 0.4, 6.9 ± 0.4, 17.3 ± 0.4

C[C@]1(C(=O)Cl)CCC[C@H](N)C1 < CO/C(Cl)=C1/CCCC(N)C1 < CO[C@H](Cl)[C@]12CCC[C@H](C1)N2 < CCC/C(CC=N)=C(\Cl)OC < CO/C(Cl)=C(\C)CCCC=N < C=C(CC/C=C/N)C(Cl)OC
0.0, 30.9 ± 0.8, 39.5 ± 0.8, 47.0 ± 0.8, 47.6 ± 0.8, 49.5 ± 0.8